Calculated start, saddle point and product (electronic energies, gas phase; machine-learned potential, ±3 kJ/mol)

CC[C@@H](Cl)N(C)[C@@H](C)N → CC/C=N/C.CC=[NH2+].[Cl-]

Reactant (Å):
C -0.497 -2.527 2.076
C -0.641 -1.576 0.897
C 0.372 -0.448 0.947
Cl 2.073 -1.256 0.544
N 0.102 0.672 0.166
C 0.998 1.787 0.417
C -0.256 0.460 -1.248
C -1.147 1.586 -1.741
N 0.847 0.287 -2.174
H -1.248 -3.313 2.025
H 0.486 -2.993 2.080
H -0.628 -1.997 3.019
H -0.539 -2.128 -0.036
H -1.632 -1.115 0.905
H 0.560 -0.134 1.970
H 2.000 1.612 0.016
H 0.591 2.697 -0.016
H 1.085 1.933 1.492
H -0.836 -0.459 -1.267
H -1.983 1.735 -1.060
H -1.524 1.337 -2.730
H -0.598 2.523 -1.822
H 1.357 1.153 -2.294
H 1.498 -0.407 -1.833

Transition state (Å), 94 kJ/mol above it:
C -0.622 -2.358 2.256
C -0.894 -1.365 1.135
C -0.018 -0.157 1.251
Cl 2.147 -1.809 -0.268
N 0.016 0.785 0.394
C 0.978 1.850 0.609
C -0.144 0.317 -1.675
C -1.028 1.422 -2.137
N 1.096 0.234 -2.058
H -1.266 -3.229 2.163
H 0.414 -2.690 2.202
H -0.798 -1.909 3.234
H -0.689 -1.849 0.181
H -1.938 -1.042 1.138
H 0.610 -0.088 2.142
H 1.873 1.645 0.020
H 0.552 2.802 0.295
H 1.275 1.917 1.656
H -0.585 -0.614 -1.359
H -1.851 1.563 -1.445
H -1.431 1.157 -3.116
H -0.473 2.353 -2.234
H 1.554 1.052 -2.425
H 1.661 -0.557 -1.629

Product (Å), at +77 kJ/mol:
C -1.135 -2.068 2.475
C -0.752 -1.474 1.122
C 0.163 -0.306 1.276
Cl 2.308 -1.934 -0.789
N -0.075 0.828 0.753
C 0.910 1.868 0.986
C 0.010 0.267 -2.013
C -0.924 1.333 -2.435
N 1.274 0.295 -2.161
H -1.758 -2.951 2.345
H -0.245 -2.368 3.028
H -1.685 -1.350 3.080
H -0.221 -2.223 0.530
H -1.640 -1.156 0.574
H 1.072 -0.477 1.863
H 1.272 2.246 0.028
H 0.436 2.703 1.502
H 1.769 1.524 1.568
H -0.373 -0.630 -1.542
H -1.465 1.669 -1.551
H -1.650 0.925 -3.136
H -0.405 2.171 -2.893
H 1.705 1.108 -2.582
H 1.849 -0.570 -1.697

Bond lengths, start to saddle to product (Å; atoms in order): C3-Cl4 1.93, 3.12, 3.39; N5-C7 1.47, 2.13, 2.82


C[C@@]1(O)C(=O)[C@@]2(N)[C@@H](F)C[C@H]21 → C[C@@]12O[C@]1(O)[C@@]1(N)[C@@H](F)C[C@H]12

Reactant (Å):
C 0.780 1.399 1.592
C 0.513 -0.004 1.108
O 1.085 -0.980 1.963
C -0.956 -0.391 0.813
O -1.864 -0.675 1.542
C -0.682 -0.671 -0.665
N -1.186 -1.835 -1.322
C -0.675 0.601 -1.540
F -1.412 1.647 -1.014
C 0.843 0.757 -1.372
C 0.854 -0.393 -0.354
H 1.850 1.600 1.577
H 0.418 1.503 2.615
H 0.265 2.139 0.981
H 0.597 -0.960 2.791
H -1.172 -2.635 -0.701
H -2.148 -1.692 -1.602
H -1.027 0.420 -2.553
H 1.176 1.734 -1.033
H 1.366 0.500 -2.290
H 1.606 -1.170 -0.432

Transition state (Å), 211 kJ/mol above it:
C 1.124 1.368 1.632
C 0.712 0.009 1.114
O 0.966 -1.036 1.905
C -0.755 -0.334 0.810
O -1.525 -0.973 1.630
C -0.710 -0.618 -0.630
N -1.264 -1.813 -1.161
C -0.702 0.588 -1.575
F -1.563 1.606 -1.227
C 0.788 0.867 -1.373
C 0.904 -0.316 -0.405
H 2.209 1.458 1.568
H 0.845 1.428 2.682
H 0.663 2.199 1.100
H -0.953 -1.058 2.432
H -1.316 -2.542 -0.463
H -2.190 -1.659 -1.537
H -0.954 0.261 -2.581
H 1.003 1.838 -0.937
H 1.361 0.752 -2.289
H 1.591 -1.133 -0.586

Product (Å), at +71 kJ/mol:
C 1.477 1.094 1.746
C 0.761 0.119 0.885
O 0.363 -1.157 1.489
C -0.630 -0.361 0.852
O -1.770 -0.088 1.534
C -0.569 -0.719 -0.625
N -0.909 -2.040 -1.065
C -0.923 0.423 -1.580
F -1.996 1.212 -1.227
C 0.465 1.060 -1.429
C 0.923 -0.160 -0.596
H 2.478 0.734 1.982
H 0.938 1.249 2.679
H 1.567 2.052 1.237
H -1.567 -0.142 2.472
H -0.551 -2.718 -0.404
H -1.916 -2.148 -1.094
H -1.105 0.032 -2.579
H 0.445 1.993 -0.869
H 0.988 1.216 -2.368
H 1.763 -0.758 -0.938

Bond lengths, start to saddle to product (Å; atoms in order): O3-H15 0.96, 1.99, 2.39; O3-C4 2.42, 2.16, 1.42; O5-H15 2.78, 0.99, 0.96